Isomers by computed energy, kcal/mol (electronic energies, gas phase; best shapes found; ±0.6 kcal/mol)

isomer,energy
O=C(/C=C\O)CCF,0
O=C/C=C(\O)CCF,0
O/C=C\C(O)=C\CF,14
OC1C=C(CCF)O1,32

---

isomer,energy
CC(=S)[C@]1(C)C[C@@H]1C,0
CC(=S)C[C@H]1C[C@@H]1C,2
C=C1[C@H](C)C[C@@]1(C)S,2
C[C@H]1C[C@]12C[C@@]2(C)S,18

---

isomer,energy
BC(=C=O)C=C,0
O=C=C1BCC1,2
B/C=C\C=C=O,11
[O+]#C[C@]12[BH2-][C@H]1C2,27
B[C@]12C[C@H]1C2=O,35

---

isomer,energy
CC/C=C1/OCN=C1C,0
CC/C=C/C(C)=N\C=O,1
CC/C=C1\CON=C1C,26
CCC#C/C(C)=N\CO,29
CCC=C=C(C)N1CO1,79

---

isomer,energy
CS(=O)CC(=O)/C=C\O,0
CS(=O)C/C(O)=C/C=O,2
C[S+](O)/C=C([O-])\C=C/O,19
[CH2-][S+](O)CC(=O)/C=C\O,30

---

isomer,energy
C[C@]1(S)C[C@@H](O)NC1=O,0
CC(S)(CC=O)C(N)=O,9
C[C@]1(S)C[C@@H](O)OC1=N,16
CC(S)(CC=O)C(=N)O,25
C[C@]1(S)C=CO[C@]1(N)O,27

---

isomer,energy
O=C1CSC(=O)C(=O)S1,0
O=C1OC(=S)CSC1=O,7
O=c1oc(S)csc1=O,12
O=C(O)C(=O)SC=C=S,16
C=C1OC(=O)C(=S)OS1,39
O=C=C1OSC(=O)CS1,44

---

isomer,energy
CCC(=O)/C=C\O,0
CC/C(O)=C/C=O,1
CCC(=O)CC=O,5
C/C=C(\O)CC=O,14
C/C=C(O)/C=C\O,16

---

isomer,energy
C=C/C(O)=C/C(C)=O,0
C=CC(=O)/C=C(/C)O,1
CC(=O)[C@H]1C(=O)[C@H]1C,28

---

isomer,energy
CS(=O)(=O)CC(=O)CC(=O)Br,0
CS(=O)(=O)C/C(O)=C\C(=O)Br,1
CS(=O)(=O)CC(=O)/C=C(/O)Br,16
CS(=O)(=O)/C=C(O)/C=C(/O)Br,20
CS1(=O)=CC(=O)CC(O)(Br)O1,39
CS(=O)(O)=CC(=O)/C=C(/O)Br,51
C=S(C)(=O)OC(O)(Br)C=C=O,73